Computed reactions, easiest found (gas phase, no zero-point energy; relative to separate molecules; ±0.7 kcal/mol)

Reactant: CC#CCC(=O)SC.CS
Product: CC#CCC(O)(SC)SC
Barrier: 40 kcal/mol
Reaction energy: -2 kcal/mol

Reactant: CC#CCC(=O)SC.CS
Product: CSC(=O)C/C=C(\C)SC
Barrier: 51 kcal/mol
Reaction energy: -34 kcal/mol